Isomers, calculated energies in kJ/mol (gas phase, electronic energies; best shapes found; from a machine-learned potential)

| isomer | energy |
|---|---|
| C/C=C(/OC)C(O)N(C)CO | 0 |
| COC1(C(O)N(C)CO)CC1 | 24 ± 3 |
| C=[O+][C-](CC)C(O)N(C)CO | 205 ± 3 |

| isomer | energy |
|---|---|
| C#CN1CCNC(=S)C1 | 0 |
| C#CN1CCN=C(S)C1 | 42 ± 3 |
| C#CNCC(=S)NC=C | 43 ± 3 |
| C#CN1C=C(S)NCC1 | 53 ± 3 |
| C=C=[N+]1CCN=C([S-])C1 | 153 ± 3 |

| isomer | energy |
|---|---|
| CC(C)[C@H]1COC[C@H]1O | 0 |
| C=C(C(C)C)C(O)CO | 29 ± 2 |
| CC(C)[C@]1(C)OC[C@H]1O | 49 ± 2 |

| isomer | energy |
|---|---|
| CC1(NC=S)CC=CO1 | 0 |
| C[C@]12C=C[C@H](O1)SCN2 | 8 ± 3 |
| C/C(CCC=O)=N\C=S | 29 ± 3 |
| CC1(/N=C/S)CC=CO1 | 31 ± 3 |
| C/C(C/C=C\O)=N/C=S | 54 ± 3 |
| C/C(C/C=C\O)=N\C=S | 60 ± 3 |

| isomer | energy |
|---|---|
| O=C(Cl)C1=C(C=S)SC1 | 0 |
| O=C(Cl)C1=CSC12CS2 | 22 ± 3 |
| O=C(Cl)/C(C=S)=C1/CS1 | 27 ± 3 |

| isomer | energy |
|---|---|
| C=C(ON)C(CC)C(N)=O | 0 |
| C/C(=C/CCC(N)=O)ON | 0 |
| C=C(ON)[C@H]1CC[C@]1(N)O | 111 ± 3 |